Computed reactions, easiest found (gas phase, electronic energies; products apart; from a machine-learned potential)

Start: C=N[C@](S)(Br)[C@@H](Br)OC

| product | barrier (kcal/mol) | reaction energy (kcal/mol) | kind |
|---|---|---|---|
| Br.C=NC(=S)C(Br)OC | 28.9 ± 0.6 | 13.5 ± 0.7 | loss of hydrogen bromide |
| COC(Br)/C(Br)=N/CS | 54.4 ± 2.1 | -5.6 ± 0.6 | [1,3] shift of a group |
| CO[C@H](Br)[C@]1(Br)SN1C | 64.3 ± 2.1 | 13.3 ± 0.6 |  |